BrCCC1CC1 with 5 partners: lowest calculated barriers found (electronic energies, gas phase; reactants and products apart; closed-shell steps only; from a machine-learned potential, ±0.6 kcal/mol)

barrier and reaction energy in kcal/mol
vinyl alcohol → Br.O[C@@H]1C[C@@H]1CC1CC1   44.5   7.4
phosphaethene → BrPCCCC1CC1   50.2   -42.7
methanol → Br.C=O.CCC1CC1   59.1   13.7
formic acid → O=COCCCCCBr   59.7   -21.2
methanethiol → CCC(CCBr)SC   68.3   -30.0